Addition: 6 computed examples (gas phase, no zero-point energy; relative to separate molecules; closed-shell steps only; machine-learned potential, ±0.03 eV)

reaction energy, barrier in eV
CCC1=C(S)C1.N=C1[C]SOC1=O | CC[C@]1([C@@]2(O)OS[C]C2=N)CC1=S | -1.11 | 0.73
C=C1CP1C.CC1(C)C=C1S | CP1C[C@H]1C[C@@H]1C(=S)C1(C)C | -2.17 | 0.95
C#COCN=N.CC#CC | C#CO/C=N\N/C(C)=C/C | -1.81 | 1.52
C1=CC2(CN2)O1.CNNS | CNNS[C@H]1C[C@@]2(CN2)O1 | -1.45 | 1.54
CC(=O)COP.O=C1SSC1=O | C=C(COP)OC1(O)SSC1=O | 0.66 | 1.73
C=CCNS.O[SiH]1COC1 | SNCCCO[SiH]1COC1 | -0.59 | 2.42